Isomers, calculated energies in kcal/mol (electronic energies, gas phase; best shapes found; ±0.6 kcal/mol)

CC1=C(O)C=CCB1 < CCB1CC1C=C=O < C[C@@H]1B2C[C@@H]2C=C1O
0.0, 43.9, 46.2

C/C=C/C(=O)C=S < CC1CC(=O)C1=S < C/C=C/C(O)=C=S < CC/C=C(\[O-])C#[S+] < C/C=C/C([O-])=C=[SH+] < C=CC1C(O)=C1S
0.0, 2.0, 15.9, 37.3, 41.8, 44.2

ClCCC1(Cl)C=CCN1 < ClCCC1=C(Cl)CCN1 < ClCCC1=[NH+][CH-]CC1Cl < C=[NH+][C-](CCCl)C(=C)Cl
0.0, 1.0, 28.4, 37.9

CC(Cl)(C#N)CN < CC(=C=N)C(N)Cl < C[C@@]1(Cl)C(=N)[C@H]1N
0.0, 20.4, 38.5

S=C1C=CSC1=S < S=C/C=C1\SC1=S < S=C=C1SC1C=S < c1sccssc#1
0.0, 30.7, 41.7, 48.8

C=C(C)C(F)C(=O)CC < CCC1OCC(C)=C1F < CCC(=O)[C@@]1(F)C[C@H]1C < C=C1CO[C@@H](CC)[C@@H]1F < C=C(C)/C(F)=C(\O)CC < C=C(C)C(F)/C(O)=C\C < C=C1C[C@@](O)(CC)[C@H]1F < C=C1C[C@@](O)(CC)[C@@H]1F
0.0, 5.3, 5.6, 8.3, 11.2, 11.8, 17.0, 17.9